Easiest reactions found, calculated (gas phase, no zero-point energy; products apart; closed-shell steps only)

**N#Cc1ccc(C(=S)CCC(=O)O)cc1**
1. N#Cc1ccc(C2CCC(=O)OS2)cc1; barrier 73.5 ± 1.1 kcal/mol; reaction energy +12.9 ± 1.1 kcal/mol
2. N#CC1=C[C@H]2OC(O)=CCC(=S)[C@@H]2C=C1; barrier 78.6 ± 1.1 kcal/mol; reaction energy +55.1 ± 1.1 kcal/mol
3. N#CC1=C[C@H]2OC(=O)CCC(=S)[C@@H]2C=C1; barrier 81.7 ± 1.1 kcal/mol; reaction energy +35.9 ± 1.1 kcal/mol

---

**N#CCC(=S)Cc1cccs1**
1. N#C/C=C(/S)Cc1cccs1; barrier 54.4 ± 0.8 kcal/mol; reaction energy -1.3 ± 0.8 kcal/mol
2. N#C/C=C(/[S-])CC1C=CC=[S+]1; barrier 54.5 ± 0.8 kcal/mol; reaction energy +51.5 ± 2.2 kcal/mol
3. N#C/C=C(/[S-])CC1=[S+]CC=C1; barrier 64.4 ± 0.8 kcal/mol; reaction energy +38.4 ± 0.8 kcal/mol
4. C=C=N.S=C=Cc1cccs1; barrier 77.7 ± 0.8 kcal/mol; reaction energy +50.1 ± 0.8 kcal/mol
5. N#C/C=C1/CC2=CCC(S2)S1; barrier 90.3 ± 0.8 kcal/mol; reaction energy +33.6 ± 0.8 kcal/mol

---

**S=C(S)Cc1ccccc1**
1. S=C1CC2(C=CC=CC2)S1; barrier 53.7 ± 2.2 kcal/mol; reaction energy +25.0 ± 0.7 kcal/mol
2. S=C1C[C@H]2C=CC=C[C@@H]2S1; barrier 67.5 ± 2.2 kcal/mol; reaction energy +17.1 ± 0.7 kcal/mol
3. Cc1ccccc1.S=C=S; barrier 74.1 ± 0.7 kcal/mol; reaction energy -4.7 ± 0.7 kcal/mol